Loss of methanethiol: 12 computed examples (electronic energies, gas phase; closed-shell steps only; machine-learned potential)

barrier in kJ/mol
CSC/C(=N\O)SC | C=C(N=O)SC.CS | 219 ± 2
[BH3-][N+](=C)CS | BN=C.CS | 332 ± 2
CSC/C(=N\O)OC(F)(F)F | C=C(N=O)OC(F)(F)F.CS | 230 ± 3
CS/C(C)=C/CCCO | C=C=CCCCO.CS | 364 ± 3
CS/C(CO)=N\O | CS.[O-][N+]#CCO | 198 ± 2
COC/C(=N/O)SC | COCC#[N+][O-].CS | 205 ± 2
CS[C@@H]1N[C@H](C)C1=O | CC1N=CC1=O.CS | 216 ± 2
C#CC(P)(CC)CS | C#CC(=P)CC.CS | 357 ± 2
CS[C@@](O)(CC=O)[C@@H](O)F | CS.O=CCC(=O)C(O)F | 227 ± 3
CSC/C(=N\O)c1cccs1 | C=C(N=O)c1cccs1.CS | 222 ± 3
C#C[C@@H](N[C@@H]1BN1)SC | C#C/C=N\C1BN1.CS | 233 ± 9
C=C(N(C)C)C(C)(O)SC | C=C(C(C)=O)N(C)C.CS | 191 ± 3